Computed reactant, transition state and product (electronic energies, gas phase; ±0.02 eV)

BrC1C=COC1 → Br.c1ccoc1 (loss of hydrogen bromide)

11
reactant, positions in Å
O 0.68 1.35 0.06
C -0.35 1.13 -0.81
C -0.84 -0.12 -0.79
C -0.12 -0.87 0.27
C 1.05 0.06 0.56
Br -1.28 -1.11 1.86
H -0.66 1.98 -1.39
H -1.67 -0.49 -1.37
H 0.18 -1.88 0.02
H 1.30 0.16 1.61
H 1.92 -0.27 -0.00

11
transition state, 1.35 eV above the reactant
O -1.25 -0.08 0.76
C -1.32 0.34 -0.47
C -0.10 0.75 -0.99
C 0.83 0.50 -0.00
C 0.13 -0.10 1.12
Br 1.48 -2.45 -0.36
H -2.30 0.33 -0.93
H 0.08 1.11 -1.99
H 1.89 0.64 -0.05
H 0.26 0.31 2.12
H 0.47 -1.19 1.06

11
product, -0.01 eV relative to the reactant
O -1.21 0.13 0.90
C -1.29 0.35 -0.44
C -0.09 0.74 -0.94
C 0.81 0.77 0.18
C 0.08 0.39 1.26
Br 0.95 -3.04 -0.29
H -2.25 0.18 -0.88
H 0.13 0.98 -1.96
H 1.85 1.04 0.18
H 0.31 0.26 2.30
H 0.90 -1.64 0.00

Bond lengths, start to saddle to product (Å; atoms in order): C4–Br6 1.99, 3.04, 3.84; C5–H11 1.09, 1.14, 2.53; Br6–H11 3.80, 2.15, 1.42


C=C(/C=N/O)SC=S → ON1C=C(SC=S)C1 (ring closure (ring of 4))

13
reactant, positions in Å
C 1.19 0.67 1.57
C 0.71 0.44 0.34
C 0.18 -0.86 -0.08
N -0.51 -1.55 0.75
O -0.88 -2.77 0.18
S 0.82 1.70 -0.89
C -0.77 1.68 -1.58
S -1.23 2.64 -2.80
H 1.54 1.65 1.85
H 1.23 -0.13 2.29
H 0.36 -1.22 -1.09
H -1.42 -3.17 0.87
H -1.44 0.96 -1.12

13
transition state, 1.72 eV above the reactant
C 0.87 0.20 1.37
C 0.66 0.34 -0.04
C 0.01 -0.84 -0.33
N -0.43 -1.21 0.91
O -0.27 -2.60 1.08
S 0.84 1.80 -0.98
C -0.70 1.93 -1.77
S -1.05 3.07 -2.85
H 0.71 1.02 2.05
H 1.55 -0.57 1.71
H -0.14 -1.43 -1.22
H -0.88 -2.81 1.79
H -1.40 1.16 -1.45

13
product, 0.99 eV relative to the reactant
C 0.61 -0.03 1.35
C 0.54 0.28 -0.13
C -0.16 -0.85 -0.35
N -0.32 -1.18 1.03
O 0.25 -2.45 1.34
S 0.91 1.70 -1.05
C -0.59 2.00 -1.88
S -0.80 3.18 -2.97
H 0.18 0.70 2.04
H 1.56 -0.41 1.70
H -0.60 -1.38 -1.18
H -0.40 -2.84 1.93
H -1.39 1.32 -1.57

Changing bonds at start, saddle and product (Å; atoms numbered as listed): C1–N4 2.91, 1.98, 1.51


C=C(S)CO/C=C/CN → C=C(S)CC(C=O)CN ([3,3] sigmatropic shift)

20
reactant, positions in Å
C -0.27 -2.54 -0.92
C -0.35 -2.07 0.32
C 0.87 -1.57 1.06
O 0.63 -0.41 1.84
C 0.47 0.77 1.17
C 0.49 0.99 -0.14
S -1.85 -2.15 1.23
C 0.26 2.36 -0.70
N -0.96 2.52 -1.49
H 0.68 -2.53 -1.45
H -1.12 -2.96 -1.43
H 1.67 -1.38 0.34
H 1.19 -2.32 1.78
H 0.31 1.57 1.88
H 0.62 0.18 -0.85
H -1.51 -1.23 2.13
H 1.10 2.65 -1.35
H 0.24 3.09 0.11
H -0.92 1.93 -2.31
H -1.75 2.19 -0.95

20
transition state, 1.57 eV above the reactant
C -0.48 -1.26 -0.50
C -0.36 -1.73 0.79
C 0.92 -1.94 1.30
O 1.46 -0.11 1.62
C 0.70 0.74 1.02
C 0.59 0.80 -0.35
S -1.71 -1.45 1.88
C -0.20 1.90 -1.03
N -0.87 1.57 -2.28
H 0.25 -1.56 -1.24
H -1.45 -0.94 -0.87
H 1.72 -2.14 0.60
H 1.07 -2.27 2.32
H -0.01 1.31 1.63
H 1.37 0.34 -0.93
H -0.98 -1.24 2.98
H 0.47 2.73 -1.24
H -0.96 2.28 -0.34
H -0.20 1.22 -2.96
H -1.55 0.83 -2.15

20
product, -0.64 eV relative to the reactant
C -0.66 -0.52 -0.05
C -0.33 -1.51 1.04
C 0.42 -2.59 0.84
O 1.11 2.10 1.65
C 0.17 1.56 1.11
C 0.30 0.67 -0.10
S -1.01 -1.06 2.61
C 0.03 1.56 -1.33
N 0.17 0.94 -2.63
H -0.62 -1.06 -1.00
H -1.69 -0.16 0.07
H 0.80 -2.80 -0.15
H 0.68 -3.27 1.63
H -0.86 1.76 1.45
H 1.33 0.31 -0.14
H -0.36 -1.97 3.34
H 0.72 2.41 -1.28
H -0.98 1.98 -1.26
H 1.09 0.54 -2.75
H -0.51 0.21 -2.77

Changing bonds at start, saddle and product (Å; atoms numbered as listed): C3–O4 1.42, 1.93, 4.81; C1–C6 3.69, 2.33, 1.53